Calculated reactions (gas phase, no zero-point energy; closed-shell steps only)

Start: CCC1C=C(CF)CSC1
* C=C(CF)CC(C=S)CC, barrier 2.97 ± 0.03 eV
* C=C(/C=C(/CC)CS)CF, barrier 3.03 ± 0.09 eV
* C=C1C=C(CC)CSC1.F, barrier 3.14 ± 0.03 eV  (loss of hydrogen fluoride)
* CC[C@H]1CSC[C@@H]2[C@H](F)[C@@H]12, barrier 3.63 ± 0.03 eV
* CC/C=C/C(=C\SC)CF, barrier 4.13 ± 0.09 eV
Start: CC[C@H]1N[Si@]1(CS)CCl
* CC/C=[NH+]/[Si-](CS)CCl, barrier 1.48 ± 0.03 eV  (ring opening)
* CC/C=[NH+]\[Si-](CS)CCl, barrier 2.04 ± 0.09 eV  (ring opening)
* C/C=C/[Si](N)(CS)CCl, barrier 2.33 ± 0.03 eV
Start: CCC(C)(C)CCN
* C=CC(C)(C)CC.N, barrier 3.15 ± 0.03 eV  (loss of ammonia)
* C=C(C)CCN.CC, barrier 4.79 ± 0.02 eV  (loss of ethane)
* CC=C(C)C.CCN, barrier 4.89 ± 0.02 eV
Start: C=CC[C@H]1CCC=C[C@H]1C(F)(F)F
* C[C@H]1C[C@H]2CC=C[C@@H]1[C@H]2C(F)(F)F, barrier 2.01 ± 0.04 eV
* C=C/C=C/C(F)(F)F.C=CCC=C, barrier 2.85 ± 0.04 eV  (retro-[4+2] cycloaddition)
Start: C=C[SiH2]/C(O)=C(/N)C(=O)O
* C=C[Si@H]1OC(O)=C(N)[C@@H]1O, barrier 2.13 ± 0.03 eV
Start: CC(C)[C@H]1C=CCC[C@@H]1S
* CC(C)[C@H]1C[C@H]2CC[C@@H]1S2, barrier 2.69 ± 0.09 eV
* C[C@H]1C[C@H]2CCC[C@H](S)[C@H]21, barrier 4.42 ± 0.03 eV
Start: CS(=O)(=O)[C@H]1CCC=C[C@@H]1[N+](=O)[O-]
* CS(=O)(=O)C1=CC=CCC1.O=NO, barrier 1.92 ± 0.04 eV
* CS(=O)(=O)C1CCC=C/C1=[N+](/[O-])O, barrier 2.76 ± 0.04 eV  ([1,3] hydrogen shift)
* CS(=O)(=O)/C=C\C=C/CCON=O, barrier 4.63 ± 0.04 eV
Start: CCN=C=C=C=C(C)Cl
* C=C.CC(Cl)=C=CC#N, barrier 1.61 ± 0.03 eV  (loss of ethylene)
* C=C(Cl)C#C/C=N\CC, barrier 2.54 ± 0.03 eV  ([1,5] hydrogen shift)
Start: C=C1[C@H](C(=O)O)OO[C@H]1O
* C=C(C=O)C(OO)C(=O)O, barrier 2.07 ± 0.02 eV
Start: C#CC1CC=CCC1
* C=CC1C=C=CCC1, barrier 2.47 ± 0.02 eV  ([3,3] sigmatropic shift)
* C=C1[C@@H]2C=CCC[C@H]12, barrier 3.28 ± 0.09 eV
* C#C/C=C/CCC=C, barrier 3.64 ± 0.01 eV
* C#C/C=C\CCC=C, barrier 3.68 ± 0.01 eV
Start: CSCSC(C(=O)S)C(C)C
* CSCSC(C(O)=S)C(C)C, barrier 1.51 ± 0.03 eV  ([1,3] hydrogen shift)
* CSCS/C(=C(/O)S)C(C)C, barrier 3.04 ± 0.03 eV  ([1,3] hydrogen shift)
* C=S.CSC(C(=O)S)C(C)C, barrier 3.18 ± 0.03 eV
* CSCSCC(C)C.O=C=S, barrier 3.25 ± 0.03 eV
* CSSCC(C(=O)S)C(C)C, barrier 3.60 ± 0.04 eV
Start: CCC1=CCC1(C)O
* C=C/C(CC)=C(\C)O, barrier 1.41 ± 0.01 eV  (ring opening)
* C=C/C(CC)=C(/C)O, barrier 1.82 ± 0.01 eV  (ring opening)
* CC[C@]12CC[C@@]1(C)O2, barrier 3.12 ± 0.01 eV
* C/C=C(/CC)C(C)=O, barrier 3.19 ± 0.01 eV
* C=CC(CC)C(C)=O, barrier 3.55 ± 0.02 eV
* C.CCC1=CCC1=O, barrier 3.83 ± 0.02 eV  (loss of methane)